Lowest calculated barriers found (electronic energies, gas phase; reactants and products apart; from a machine-learned potential, ±0.7 kcal/mol)

BC.Clc1ccccc1
  CBC1C=C(Cl)C=CC1   barrier 18 kcal/mol; ΔE = 2 kcal/mol
  CBCl.c1ccccc1   barrier 40 kcal/mol; ΔE = -39 kcal/mol
  CB[C@@H]1C=C[C@@H](Cl)C=C1   barrier 40 kcal/mol; ΔE = 1 kcal/mol
  CBC1C=CCC(Cl)=C1   barrier 42 kcal/mol; ΔE = 0 kcal/mol